Calculated relative energies of isomers, kcal/mol (gas phase, no zero-point energy; best shapes found)

| isomer | energy |
|---|---|
| CCC(=O)COC=O | 0.0 |
| CC/C(O)=C/OC=O | 8.9 ± 0.3 |
| CC/C(=C/O)OC=O | 12.1 ± 0.3 |

---

| isomer | energy |
|---|---|
| C[C@H]1C[C@H](S)C(=O)[C@H]1Br | 0.0 |
| CC1=C[C@](O)(Br)[C@@H](S)C1 | 5.3 ± 0.6 |
| CC1=C[C@H](S)[C@@](O)(Br)C1 | 5.3 ± 0.6 |

---

| isomer | energy |
|---|---|
| C=C(C)C(N)C(=S)OC | 0.0 |
| C=C1CS[C@H](OC)[C@H]1N | 0.8 ± 0.6 |
| COC(=S)C1NC1(C)C | 5.3 ± 0.6 |
| COC(=S)[C@]1(N)C[C@H]1C | 6.8 ± 0.6 |
| C=C(C)/C(N)=C(\S)OC | 11.9 ± 0.6 |

---

| isomer | energy |
|---|---|
| CC(O)/C(N)=P/O | 0.0 |
| C/C(O)=C(/N)PO | 0.5 ± 0.5 |
| CC(O)/C(N)=[PH+]\[O-] | 18.7 ± 0.5 |

---

| isomer | energy |
|---|---|
| CC1=PCN1CCF | 0.0 |
| C=C1PCN1CCF | 6.7 ± 0.6 |
| C=C1[P-]C[NH+]1CCF | 38.4 ± 0.6 |

---

| isomer | energy |
|---|---|
| CC(Cl)C=C=C(S)NC#N | 0.0 |
| C[C@H](Cl)[C@@H](C#CS)NC#N | 1.7 ± 0.7 |
| C[C@H](Cl)[C@@H](C#CS)N=C=N | 5.3 ± 0.7 |

---

| isomer | energy |
|---|---|
| N#CCC=C1CCCC1 | 0.0 |
| N#C/C=C/C1CCCC1 | 0.2 ± 0.6 |
| N#CC[C@H]1[C@@H]2CCC[C@H]12 | 5.0 ± 0.6 |
| [C]1C[C@H]2[C@@H]3CCC[C@]23N1 | 44.7 ± 0.6 |

---

| isomer | energy |
|---|---|
| C=C1CCC(=O)S1 | 0.0 |
| O=C1CCC(=S)C1 | 7.0 ± 0.5 |
| C=C1CC=C(O)S1 | 20.5 ± 0.5 |
| CC(=S)CC=C=O | 27.8 ± 0.5 |
| C=C(S)CC=C=O | 31.2 ± 0.5 |
| C=C=CCC(=O)S | 34.5 ± 0.5 |
| C#CCCC(O)=S | 36.9 ± 0.5 |

---

| isomer | energy |
|---|---|
| CCC(Cl)/C(=N\CS)OS | 0.0 |
| CC/C=C(/OS)N(S)CCl | 19.2 ± 0.7 |
| CC[C@H]1N(CS)[C@]1(Cl)OS | 21.9 ± 0.7 |
| CC/C=C(/OS)N(Cl)CS | 36.1 ± 0.7 |
| CC/C=C(\[N-]CS)O[SH+]Cl | 55.7 ± 2.1 |
| CC/C=C(\[N-]C[SH+]Cl)OS | 65.5 ± 2.1 |

---

| isomer | energy |
|---|---|
| CCCSSC(C)=O | 0.0 |
| C=C(O)SSCCC | 16.3 ± 0.6 |
| CCCSOC(C)=S | 27.0 ± 0.6 |